Easiest reactions found, calculated (gas phase, no zero-point energy; products apart; closed-shell steps only; from a machine-learned potential)

CS[C@@H](N=C=O)[C@H](C)Cl
- C=S.CC(Cl)/C=N\C=O: barrier 60.8 ± 0.6 kcal/mol; ΔE 44.1 ± 0.6 kcal/mol

* * *

COC(F)(CCO)OC(C)=N
- CC#N.CO.O=C(F)CCO: barrier 41.5 ± 0.8 kcal/mol; ΔE 11.1 ± 0.8 kcal/mol
- C=CC(F)(OC)OC(C)=N.O: barrier 69.8 ± 0.8 kcal/mol; ΔE 16.5 ± 0.8 kcal/mol  (loss of water)
- CNC(C)=O.O=C(F)CCO: barrier 70.0 ± 0.8 kcal/mol; ΔE -17.1 ± 0.8 kcal/mol
- COC(C)=N.O=C(F)CCO: barrier 77.6 ± 0.8 kcal/mol; ΔE -1.0 ± 0.8 kcal/mol
- C=O.CC=N.O=C(F)CCO: barrier 80.1 ± 0.8 kcal/mol; ΔE 26.1 ± 0.8 kcal/mol
- CC(=N)O/C(F)=C/CO.CO: barrier 82.4 ± 0.8 kcal/mol; ΔE 32.4 ± 0.8 kcal/mol  (loss of methanol)
- C=O.COC(C)(F)OC(C)=N: barrier 96.2 ± 0.8 kcal/mol; ΔE 19.1 ± 0.8 kcal/mol  (loss of formaldehyde)
- C.COC(F)(CCO)OC#N: barrier 107.2 ± 0.8 kcal/mol; ΔE 25.3 ± 0.8 kcal/mol  (loss of methane)

* * *

NOCCSC#CBr
- C=CON.S=C=CBr: barrier 38.8 ± 0.6 kcal/mol; ΔE 5.0 ± 0.6 kcal/mol
- NO/C(Br)=C1\CCS1: barrier 77.8 ± 2.1 kcal/mol; ΔE -25.4 ± 0.6 kcal/mol

* * *

C/N=C(\OC)C(N)O
- CN[C@@]1(OC)O[C@H]1N: barrier 34.3 ± 0.6 kcal/mol; ΔE 17.4 ± 0.6 kcal/mol
- C/N=C(/C=O)OC.N: barrier 39.2 ± 0.6 kcal/mol; ΔE 15.1 ± 0.6 kcal/mol  (loss of ammonia)
- CN/C(OC)=C(\N)O: barrier 68.5 ± 0.6 kcal/mol; ΔE 11.3 ± 0.6 kcal/mol  ([1,3] hydrogen shift)
- C.C=NC(=O)C(N)O: barrier 71.4 ± 0.6 kcal/mol; ΔE 2.9 ± 0.6 kcal/mol  (loss of methane)
- CN=C=C(N)O.CO: barrier 85.0 ± 0.6 kcal/mol; ΔE 44.4 ± 0.6 kcal/mol  (loss of methanol)